Computed reactions, easiest found (gas phase, electronic energies; reactants and products apart)

C=C(F)C(=S)C1=NOO1.CC1(PN)CO1

| product | reaction energy (kcal/mol) | barrier (kcal/mol) | kind |
|---|---|---|---|
| C/C(F)=C(\SP(N)C1(C)CO1)C1=NOO1 | -45.4 ± 1.1 | 17.1 ± 1.1 | addition |
| CC1(P(N)C/C(F)=C(\S)C2=NOO2)CO1 | -28.2 ± 1.1 | 20.4 ± 2.3 | addition |

* * *

C=C/C(C)=C(/CBr)OC

| product | reaction energy (kcal/mol) | barrier (kcal/mol) | kind |
|---|---|---|---|
| Br.C=CC(=C)C(=C)OC | 17.9 ± 0.7 | 40.1 ± 0.6 | loss of hydrogen bromide |
| CC/C=C(/C)C(=O)CBr | -20.2 ± 0.6 | 55.9 ± 0.7 | [1,5] shift of a group |
| C=CC(C)(C)C(=O)CBr | -17.7 ± 0.6 | 72.3 ± 2.1 | [1,3] shift of a group |